Computed barriers and reaction energies (gas phase, electronic energies; reactants and products apart; closed-shell steps only)

C/[CH:2]=C(/C=[CH2:1])OCF>>C[CH:2]1C(OCF)=C[CH2:1]1
formed C1-C2
ΔE = 5.6 ± 0.6 kcal/mol   Ea = 39.8 ± 0.6 kcal/mol

C/C=[C:2](/C=[CH2:1])[O:3][CH2:4]F>>CC=[C:2]=C[CH3:1].F[CH:4]=[O:3]
broken C2-O3, C4-H5; formed C1-H5
ΔE = 10.0 ± 0.6 kcal/mol   Ea = 58.3 ± 0.6 kcal/mol

C=C/C(O[CH2:2]F)=[CH:1]/C>>C=C[C-](/[O+]=[CH:2]\F)[CH2:1]C
broken C2-H3; formed C1-H3
ΔE = 46.7 ± 2.1 kcal/mol   Ea = 65.0 ± 0.6 kcal/mol

C=[CH:1]/[C:2](=C/C)[O:3]CF>>C=[C:1]=[C:2]=CC.FC[OH:3]
broken C1-H4, C2-O3; formed O3-H4
ΔE = 39.9 ± 0.6 kcal/mol   Ea = 90.5 ± 0.6 kcal/mol


COC([NH:1]C)=[NH:2].C[C:4](CCF)=[CH2:3]>>CO/C(=[N:1]/C)[NH:2][CH2:3][CH:4](C)CCF
broken N1-H5; formed N2-C3, H5-C4
ΔE = -12.2 ± 0.8 kcal/mol   Ea = 53.6 ± 0.8 kcal/mol

CNC(OC)=[NH:1].C[C:3](CCF)=[CH2:2]>>CN/C(OC)=[N:1]/[CH2:2][CH:3](C)CCF
broken N1-H4; formed N1-C2, H4-C3
ΔE = -11.7 ± 0.8 kcal/mol   Ea = 61.8 ± 0.8 kcal/mol


CC1(F)N=[C:2]1[NH2:3].SC[C@H]1N[C@@H]1[NH2:1]>>C[C@@]1(F)N=[C:2]1[NH:1][C@H]1N[C@@H]1CS.[NH3:3]
broken N1-H4, C2-N3; formed N1-C2, H4-N3
ΔE = -1.6 ± 0.8 kcal/mol   Ea = 47.3 ± 0.8 kcal/mol


C[NH:1]C=C=C(CCO)[CH3:2]>>C[NH2+:1]/C=[C-]\C(CCO)=[CH2:2]
broken C2-H3; formed N1-H3
ΔE = 50.2 ± 0.6 kcal/mol   Ea = 61.5 ± 0.7 kcal/mol

CNC=[C:1]=[C:2](C)CC[OH:3]>>CN/C=[C:1]1/[CH:2](C)CC[O:3]1
broken O3-H4; formed C1-O3, C2-H4
ΔE = -24.6 ± 0.6 kcal/mol   Ea = 69.3 ± 0.7 kcal/mol

CN[CH:1]=[C:2]=C(C)CC[OH:3]>>CN[CH:1]1[CH:2]=C(C)CC[O:3]1
broken O3-H4; formed C1-O3, C2-H4
ΔE = -28.2 ± 0.6 kcal/mol   Ea = 75.7 ± 0.7 kcal/mol

CNC=C=C(C)[CH2:1][CH2:2][OH:3]>>CNC=C=C(C)[CH3:1].[CH2:2]=[O:3]
broken C1-C2, O3-H4; formed C1-H4
ΔE = 18.3 ± 0.6 kcal/mol   Ea = 95.1 ± 0.6 kcal/mol

CN[CH:1]=[C:2]=C(C)C[CH2:3]O>>CN[C@@H:1]1[CH:2]=C(C)C[C@H:3]1O
broken C3-H4; formed C1-C3, C2-H4
ΔE = -28.9 ± 0.6 kcal/mol   Ea = 105.8 ± 0.6 kcal/mol


C=N[CH:1](C(=C)OC)[NH:2][O:3]C>>C=N[C:1](C(=C)OC)=[NH:2].C[OH:3]
broken C1-H4, N2-O3; formed O3-H4
ΔE = -24.1 ± 0.7 kcal/mol   Ea = 62.7 ± 0.7 kcal/mol

C=N[CH:1](NOC)[C:2](=C)[O:3]C>>C=N[C:1](NOC)=[C:2]=C.C[OH:3]
broken C1-H4, C2-O3; formed O3-H4
ΔE = 33.2 ± 0.7 kcal/mol   Ea = 82.1 ± 0.8 kcal/mol

C=NC(C(=C)OC)[NH:1][O:2][CH3:3]>>C=NC(C(=C)OC)[NH:1][CH2:3][OH:2]
broken N1-O2, C3-H4; formed N1-C3, O2-H4
ΔE = -41.4 ± 0.7 kcal/mol   Ea = 90.0 ± 2.1 kcal/mol


C1S[C:2]12N=[CH:1]2.CC(C)(Br)[N:3]=O>>CC(C)(Br)/[N+:3]([O-])=[CH:1]/N=[C:2]1/CS1
broken C1-C2; formed C1-N3
ΔE = -50.5 ± 0.8 kcal/mol   Ea = 16.6 ± 2.2 kcal/mol

C1=NC12[CH2:1][S:2]2.CC(C)(Br)[N:3]=O>>CC(C)(Br)[N+:3]1([O-])[CH2:1]C2(C=N2)[S:2]1
broken C1-S2; formed C1-N3, S2-N3
ΔE = -10.6 ± 0.8 kcal/mol   Ea = 36.7 ± 2.2 kcal/mol


CN(F)[CH2:4]C=[CH2:3].CP(C)[C:2]#[C:1]C>>CN(F)/[CH:4]=C\[CH2:3]/[C:2](P(C)C)=[CH:1]/C
broken C4-H5; formed C1-H5, C2-C3
ΔE = -29.0 ± 0.8 kcal/mol   Ea = 39.0 ± 0.8 kcal/mol

CN(F)C[CH:3]=[CH2:2].CP(C)C#C[CH3:1]>>CN(F)C[CH2:3][CH2:2][CH2:1]C#CP(C)C
broken C1-H4; formed C1-C2, H4-C3
ΔE = -25.0 ± 0.8 kcal/mol   Ea = 84.5 ± 0.9 kcal/mol


CO/[C:4](Br)=C(\C)[CH2:3][O:2][CH3:1]>>CO[CH:4](Br)C(C)=[CH2:3].[CH2:1]=[O:2]
broken C1-H5, O2-C3; formed C4-H5
ΔE = 8.7 ± 0.6 kcal/mol   Ea = 49.6 ± 0.7 kcal/mol


CCC[CH:4](C)[CH2:3][S:2]C=[CH2:1]>>C([CH3:1])=[S:2].CCC[C:4](C)=[CH2:3]
broken S2-C3, C4-H5; formed C1-H5
ΔE = 18.7 ± 0.6 kcal/mol   Ea = 47.1 ± 0.6 kcal/mol

CCCC(C)C[S:2]C=[CH2:1]>>CCCC(C)C[SH+:2]C=[CH-:1]
broken C1-H3; formed S2-H3
ΔE = 82.0 ± 0.6 kcal/mol   Ea = 82.4 ± 0.6 kcal/mol

CC[CH2:3]C(C)CS[CH:2]=[CH2:1]>>CC[C@@H:3]1[C@@H](C)CS[CH2:2][CH2:1]1
broken C3-H4; formed C1-C3, C2-H4
ΔE = -21.0 ± 0.6 kcal/mol   Ea = 96.5 ± 0.7 kcal/mol


C=C(F)C1=C[CH:1](C)[CH2:2]1>>C=C(F)C(/C=[CH:1]/C)=[CH2:2]
broken C1-C2
ΔE = -6.3 ± 0.6 kcal/mol   Ea = 34.3 ± 0.6 kcal/mol

CC1C=C([C:2](=[CH2:1])[F:3])C1>>CC1C=C([C:2]#[CH:1])C1.[FH:3]
broken C1-H4, C2-F3; formed F3-H4
ΔE = 27.8 ± 0.6 kcal/mol   Ea = 76.2 ± 0.6 kcal/mol

C[CH:2]1C=C(C(F)=[CH2:1])C1>>C[C:2]1=C/C(=C(\F)[CH3:1])C1
broken C2-H3; formed C1-H3
ΔE = -1.1 ± 0.6 kcal/mol   Ea = 77.2 ± 0.6 kcal/mol

FC(C1=[CH:2]C([CH3:3])C1)=[CH2:1]>>F/C(=C1\C[C@H]2[C@@H:2]1[CH2:3]2)[CH3:1]
broken C3-H4; formed C1-H4, C2-C3
ΔE = 8.7 ± 0.6 kcal/mol   Ea = 85.2 ± 0.6 kcal/mol

C=[C:1](C1=C[CH:3](C)C1)[F:2]>>C=[C:1]=C1C=[C:3](C)C1.[FH:2]
broken C1-F2, C3-H4; formed F2-H4
ΔE = 26.8 ± 0.6 kcal/mol   Ea = 86.8 ± 0.6 kcal/mol


N[C:1]1=C([OH:2])C1.ON1C[CH:3]=[C:4]1Cl>>N[C@@:1]1([C@:4]2(Cl)N(O)C[CH2:3]2)CC1=[O:2]
broken O2-H5; formed C1-C4, H5-C3
ΔE = -55.8 ± 0.8 kcal/mol   Ea = 20.7 ± 0.8 kcal/mol


ClC1=[C:1]2[C@H:2]([Cl:3])[C@@H:4]2CC1>>ClC1=[C:1]([Cl:3])[CH:2]=[CH:4]CC1
broken C1-C4, C2-Cl3; formed C1-Cl3
ΔE = -49.5 ± 0.6 kcal/mol   Ea = 45.0 ± 2.1 kcal/mol

ClC1=C2[C@@H](C[CH2:3]1)[C@H:1]2[Cl:2]>>ClC1=[CH:3]CC2C1=[CH:1]2.[ClH:2]
broken C1-Cl2, C3-H4; formed Cl2-H4
ΔE = 27.2 ± 0.6 kcal/mol   Ea = 52.5 ± 0.6 kcal/mol

ClC1=[C:1]2[C@H:2](Cl)[C@@H:3]2CC1>>ClC1=[C:1]=[C:2](Cl)[CH2:3]CC1
broken C1-C3, C2-H4; formed C3-H4
ΔE = -9.5 ± 0.6 kcal/mol   Ea = 59.8 ± 2.1 kcal/mol